Calculated reaction energies (gas phase, electronic energies; reactants and products apart; closed-shell steps only; ±0.6 kcal/mol)

{
  "reactant": "CS/C(C)=C\\CC1=CC1",
  "reactions_kcal_mol": [
    {
      "product": "CS[C@@H](C)[C@H]1CC12C=C2",
      "reaction_energy": 18.1
    },
    {
      "product": "C=C/C=C\\C=C(\\C)SC",
      "reaction_energy": -36.7
    },
    {
      "product": "C.CC(=S)/C=C\\C1=CC1",
      "reaction_energy": 12.1,
      "type": "loss of methane"
    },
    {
      "product": "C=C=CCC1=CC1.CS",
      "reaction_energy": 37.5,
      "type": "loss of methanethiol"
    }
  ]
}

* * *

{
  "reactant": "CN1C(=N)C1=O.CNSC=O",
  "reactions_kcal_mol": [
    {
      "product": "CN(SC=O)C1(O)C(=N)N1C",
      "reaction_energy": -12.0,
      "type": "addition"
    }
  ]
}